Loss of acetylene, calculated barrier and reaction energy (gas phase, electronic energies; products apart; closed-shell steps only)

(barrier, reaction energy; kcal/mol)
C=CC(C=C)OC(=O)CC(C)=O | C#C.C/C=C\OC(=O)CC(C)=O | 72.9 ± 0.5 | 36.3 ± 0.5
C=CC(C#CC)OC(=O)CCOC | C#C.CC=C=COC(=O)CCOC | 73.1 ± 0.5 | 41.5 ± 0.5
C=CC/C=C/C(=C)Br | C#C.C=CCC(=C)Br | 75.2 ± 0.6 | 42.5 ± 0.6
C=C/C=C/CC=C | C#C.C=CCC=C | 76.7 ± 0.3 | 43.8 ± 0.3
C=CC/C=C/C(=C)C=O | C#C.C=CCC(=C)C=O | 76.8 ± 0.4 | 40.7 ± 0.4
C=CC(=C)C(=C)C | C#C.C=C=C(C)C | 81.8 ± 0.3 | 52.8 ± 0.3
C=COC(F)(OC)C(=O)O | C#C.COC(O)(F)C(=O)O | 82.9 ± 0.7 | 29.9 ± 0.7
C=CC(C#N)OC(=O)COC | C#C.COCC(=O)OC=C=N | 86.6 ± 0.8 | 68.9 ± 0.8
C=C/C=C/N(C)C | C#C.C=CN(C)C | 113.0 ± 0.5 | 43.7 ± 0.5
C=CC=C | C#C.C=C | 115.3 ± 0.2 | 43.7 ± 0.2